Addition, calculated (electronic energies, gas phase; relative to separate molecules; closed-shell steps only; machine-learned potential)

barrier, reaction energy in eV
Br[BH-]1C=[O+]CC1.O=Cc1cccs1>>O=CC1([B-]2(Br)C=[O+]CC2)C=CCS1  2.09 ± 0.04  -0.54 ± 0.04
CNC.FC1=CC1>>C[NH+](C)C1C[C-]1F  1.08 ± 0.02  +0.55 ± 0.02
C#N.CCC1=CC1>>C=NC1(CC)C=C1  1.79 ± 0.02  -0.10 ± 0.02
C1=CCC=C1.NCC1=CC1>>NC[C@H]1C[C@@H]1C1C=CC=C1  1.01 ± 0.03  -2.08 ± 0.03
N.N#Cc1ccc(C2=CC2)cc1>>N#CC1=CC=C(C2=CC2)CC1N  2.85 ± 0.04  +0.67 ± 0.04
Cl.Nc1ccc(C2=CC2)cc1>>NC1=CC=C(C2=CC2)CC1Cl  1.93 ± 0.03  +0.47 ± 0.03
C1=C(c2ccco2)C1.CN>>CNC1(C2=CC2)C=CCO1  2.56 ± 0.03  +0.09 ± 0.03
CC(=O)O.O=CC1=CC1>>CC(=O)O[C@H]1C[C@@H]1C=O  0.78 ± 0.02  -1.78 ± 0.02
C1=C(c2cccs2)C1.C=CO>>O=CC[C@H]1C[C@@H]1c1cccs1  0.77 ± 0.03  -2.33 ± 0.03
CS.[SiH3]C1=CC1>>CSC1([SiH3])CC1  1.56 ± 0.02  -1.99 ± 0.02